Calculated reaction path (electronic energies, gas phase; machine-learned potential, ±0.4 kcal/mol)

ClCC1C=N1 → [C-]#[N+]CCCl

9
reactant, positions in Å
Cl 0.099 2.320 -0.459
C 0.152 0.578 -0.884
C -0.515 -0.241 0.173
C 0.217 -0.745 1.311
N 0.083 -1.641 0.440
H -0.345 0.482 -1.844
H 1.197 0.304 -0.983
H -1.595 -0.179 0.216
H 0.664 -0.612 2.282

9
transition state, 42.5 kcal/mol above the reactant
Cl 0.150 2.268 -0.235
C 0.192 0.566 -0.784
C -0.499 -0.338 0.173
C 0.457 -1.165 1.358
N -0.030 -1.687 0.299
H -0.293 0.541 -1.757
H 1.233 0.278 -0.894
H -1.518 -0.130 0.468
H 0.267 -0.066 1.623

9
product, -20.6 kcal/mol relative to the reactant
Cl -0.342 2.142 -1.119
C 0.321 0.549 -0.696
C -0.434 0.004 0.502
C 0.564 -2.310 1.116
N 0.095 -1.268 0.859
H 0.210 -0.099 -1.558
H 1.374 0.677 -0.467
H -1.491 -0.106 0.266
H -0.338 0.678 1.348

Bond lengths, start to saddle to product (Å; atoms in order): C3–C4 1.44, 1.73, 2.59; C4–H9 1.08, 1.15, 3.13; C3–H9 2.44, 1.66, 1.09